Calculated barriers (electronic energies, gas phase; closed-shell steps only; from a machine-learned potential)

COP(=O)(CCN)OC
* COP(O)(=CCN)OC, barrier 66.2 ± 0.6 kcal/mol
* COP1(O)(OC)CC1N, barrier 82.7 ± 0.7 kcal/mol
* C=N.COP(C)(=O)OC, barrier 101.2 ± 0.6 kcal/mol
* CO[PH]1(OC)OC1CN, barrier 117.3 ± 0.6 kcal/mol

* * *

C=CCCCC(C)C
* CC(C)CCC1CC1, barrier 78.4 ± 2.0 kcal/mol
* C=CC.C=CCCC, barrier 93.8 ± 2.0 kcal/mol
* CC1(C)CCCCC1, barrier 98.6 ± 0.4 kcal/mol
* CC1CCCCCC1, barrier 105.6 ± 0.3 kcal/mol